[3,3] sigmatropic shift: 12 computed examples (gas phase, no zero-point energy; closed-shell steps only)

(barrier, reaction energy; kJ/mol)
C=C=C(C#CC)SCC=C>>C=CCC(=C)C(=S)C#CC  109 ± 3  -87 ± 3
N/C=C1/CC(F)=C(Cl)C(=O)O1>>N[C@@H]1C(=O)C[C@]1(F)C(Cl)=C=O  232 ± 3  109 ± 3
C=CCC(CF)C(N)=O>>C=CCO/C(N)=C/CF  251 ± 3  133 ± 3
CC#COC(C)C#CCl>>CC=C=C(Cl)C(C)=C=O  80 ± 3  -203 ± 3
C=NC(OC#N)=C(C)C>>CC(C)=C=NCN=C=O  101 ± 3  -83 ± 3
C=C(F)C(C#N)S/N=C/C>>CC(C/C(F)=C/C#N)N=S  115 ± 3  42 ± 9
CC(C)=CC(CCl)OC#N>>CC(C)(/C=C/CCl)N=C=O  71 ± 3  -103 ± 3
C=NCC=C=CF>>C#CC(F)CN=C  131 ± 2  -9 ± 2
C=CC(=O)OC(C)(C=C)CC>>C=CC(=O)OC/C=C(/C)CC  162 ± 2  -6 ± 2
CBC#CCOC=O>>C=C=C(BC)OC=O  200 ± 2  20 ± 2
C=C[C@@H](F)N1C(=C)[C@@H]1C>>CC1N=C1CC/C=C/F  181 ± 3  -23 ± 3
C#CC(N)(NC)SC#CCC>>CCC(=C=S)C=C=C(N)NC  82 ± 3  -89 ± 3